Calculated reactions (gas phase, electronic energies; relative to separate molecules)

{"reactant": "C[C@@H](F)[C@H]1CS1.OC1=CC1Cl", "reactions_kcal_mol": [{"product": "C[C@@H](F)[C@H]1CS1.O=C1CC1Cl", "barrier": 38, "error": 1, "type": "hydrogen shift, carried by another molecule"}]}

---

{"reactant": "BCN(O)C=C=C", "reactions_kcal_mol": [{"product": "ON1C=CCBC1", "barrier": 18, "error": 1}, {"product": "BC/N=C\\C#C.O", "barrier": 49, "error": 2, "type": "loss of water"}, {"product": "C=C1BCN(O)C1", "barrier": 58, "error": 1}]}